Isomers by computed energy, kJ/mol (gas phase, no zero-point energy; best shapes found; machine-learned potential, ±2 kJ/mol)

CC#CC([SiH3])NC=O < CC1=C=C([SiH3])NCO1 < C=[NH+]C([SiH3])=C=C(C)[O-]
0, 148, 200